Calculated reactions (gas phase, electronic energies; relative to separate molecules; closed-shell steps only; ±3 kJ/mol)

reactant: C[Si](C)(C)/[CH:1]=[CH:2]\C=O.O[NH2:3]
product: C[Si](C)(C)[CH:1]([CH2:2]C=O)[NH:3]O
bonds: broken N3-H4; formed C1-N3, C2-H4
barrier: 177 kJ/mol
reaction energy: -77 kJ/mol

reactant: C[Si](C)(C)/[CH:1]=[CH:2]\C=O.N[OH:3]
product: C[Si](C)(C)[CH:1]([CH2:2]C=O)[O:3]N
bonds: broken O3-H4; formed C1-O3, C2-H4
barrier: 217 kJ/mol
reaction energy: -53 kJ/mol

* * *

reactant: CC(C)/[CH:1]=[CH:2]\C=O.O[NH2:3]
product: CC(C)[CH:1]([CH2:2]C=O)[NH:3]O
bonds: broken N3-H4; formed C1-N3, C2-H4
barrier: 162 kJ/mol
reaction energy: -76 kJ/mol

reactant: CC(C)/[CH:1]=[CH:2]\C=O.O[NH2:3]
product: CC(C)[CH2:1][CH:2](C=O)[NH:3]O
bonds: broken N3-H4; formed C1-H4, C2-N3
barrier: 216 kJ/mol
reaction energy: -77 kJ/mol